Computed reactions and their energies (gas phase, electronic energies; products apart; from a machine-learned potential)

{"reactant": "CC(=S)COC#CBr", "reactions_kcal_mol": [{"product": "C=C(C)SC(Br)=C=O", "reaction_energy": -42.2, "error": 0.6, "type": "[3,3] sigmatropic shift"}, {"product": "C=C([S-])C[O+]=C=CBr", "reaction_energy": 34.3, "error": 2.1, "type": "[1,6] hydrogen shift"}, {"product": "C/C(S)=C\\OC#CBr", "reaction_energy": 3.5, "error": 0.6, "type": "[1,3] hydrogen shift"}]}

---

{"reactant": "CNCC(C)N=O", "reactions_kcal_mol": [{"product": "C/C=N\\O.C=NC", "reaction_energy": 4.5, "error": 0.5}, {"product": "CNC/C(C)=N\\O", "reaction_energy": -17.1, "error": 0.5, "type": "[1,3] hydrogen shift"}, {"product": "CNC/C(C)=N/O", "reaction_energy": -17.9, "error": 0.5, "type": "[1,3] hydrogen shift"}, {"product": "CCC(N=O)NC", "reaction_energy": -3.1, "error": 0.5}]}

---

{"reactant": "C[C@@H]1C[C@H](O)O[SiH2]1", "reactions_kcal_mol": [{"product": "CC(CC=O)[SiH2]O", "reaction_energy": 1.9, "error": 0.5}, {"product": "CC(/C=C/O)[SiH2]O", "reaction_energy": 11.0, "error": 0.5}, {"product": "CC(C)[SiH2]OC=O", "reaction_energy": -6.0, "error": 0.5}, {"product": "CC1CC(=O)O[SiH2]1.[H][H]", "reaction_energy": 12.5, "error": 0.5, "type": "loss of hydrogen"}]}